Calculated barriers (gas phase, electronic energies; machine-learned potential, ±3 kJ/mol)

Reactant: C=C(F)C1(Cl)C/C1=N/C
Product: C=C(F)C(=C)/C(Cl)=N/C
Barrier: 163 kJ/mol

Reactant: C=C(F)C1(Cl)C/C1=N/C
Product: C=NC1=C(C(=C)F)C1.Cl
Barrier: 259 kJ/mol

Reactant: C=C(F)C1(Cl)C/C1=N/C
Product: C=C(F)C1=CC/1=N/C.Cl
Barrier: 279 kJ/mol